Lowest calculated barriers found (electronic energies, gas phase; relative to separate molecules; from a machine-learned potential, ±0.5 kcal/mol)

reaction, barrier, reaction energy (kcal/mol)
CS.N=C=NCF>>CS/C(N)=N\CF  29.8  -22.6
CS.N=C=NCF>>[CH2-][SH+]N(C=N)CF  61.6  37.3
CS.N=C=NCF>>N/C(CS)=N/CF  72.3  -23.8